Partners for C=CC(=O)CC=O: lowest computed barriers found (electronic energies, gas phase; relative to separate molecules)

ozone: O=CCC(=O)C1COOO1, barrier 17 ± 2 kJ/mol, ΔE -226 ± 2 kJ/mol
dimethylborane: CB(C)C(C)C(=O)CC=O, barrier 18 ± 3 kJ/mol, ΔE -145 ± 3 kJ/mol
dimethylamine: CN(C)C/C=C(\O)CC=O, barrier 32 ± 3 kJ/mol, ΔE -73 ± 3 kJ/mol
phosphaethene: O=CCC1=CCCPO1, barrier 55 ± 3 kJ/mol, ΔE -189 ± 3 kJ/mol
vinyl alcohol: C=CC(=O)CC(O)CC=O, barrier 57 ± 2 kJ/mol, ΔE -109 ± 2 kJ/mol
imidazole: O=CCC(=O)[C@H]1C[C@H]2C=N[C@@H]1N2, barrier 97 ± 4 kJ/mol, ΔE -27 ± 4 kJ/mol
hydrogen fluoride: O=CC/C(O)=C/CF, barrier 98 ± 2 kJ/mol, ΔE -12 ± 2 kJ/mol
silane: C/C=C(/CC=O)O[SiH3], barrier 111 ± 2 kJ/mol, ΔE -174 ± 2 kJ/mol
formic acid: O=CCC(=O)CCOC=O, barrier 122 ± 2 kJ/mol, ΔE -59 ± 2 kJ/mol
boron trifluoride: O=CCC(=O)C(CF)B(F)F, barrier 155 ± 3 kJ/mol, ΔE 90 ± 3 kJ/mol